Calculated start, saddle point and product (electronic energies, gas phase; machine-learned potential, ±0.6 kcal/mol)

C[C@@]12CN1[C@@]2(Br)C=N → CC1(Br)CN=C1C=N

15
reactant, positions in Å
C 0.08 -1.55 0.90
C 0.15 -0.07 0.74
C 0.98 0.90 1.44
N 1.24 0.70 -0.01
C -0.15 0.79 -0.40
Br -1.13 2.48 -0.19
C -0.47 0.28 -1.77
N -1.17 -0.76 -1.93
H -0.05 -2.04 -0.05
H 0.99 -1.90 1.39
H -0.77 -1.81 1.54
H 1.78 0.52 2.06
H 0.56 1.86 1.73
H -0.07 0.89 -2.58
H -1.30 -0.96 -2.92

15
transition state, 24.6 kcal/mol above the reactant
C -0.21 -1.41 1.12
C 0.20 -0.07 0.71
C 1.28 0.84 1.21
N 1.56 0.85 -0.28
C 0.29 0.52 -0.56
Br -1.53 2.10 0.21
C -0.33 0.26 -1.87
N -0.91 -0.87 -2.02
H -0.03 -2.13 0.32
H 0.25 -1.72 2.06
H -1.30 -1.37 1.25
H 2.06 0.42 1.84
H 0.91 1.81 1.53
H -0.24 1.04 -2.62
H -1.30 -0.95 -2.96

15
product, -23.4 kcal/mol relative to the reactant
C -0.28 -1.22 1.19
C -0.09 0.21 0.72
C 1.27 0.89 1.02
N 1.53 0.94 -0.45
C 0.37 0.42 -0.69
Br -1.64 1.29 1.19
C -0.20 0.11 -2.00
N -1.30 -0.53 -2.06
H 0.60 -1.80 0.91
H -0.39 -1.24 2.27
H -1.16 -1.66 0.73
H 1.99 0.28 1.56
H 1.20 1.89 1.45
H 0.37 0.45 -2.86
H -1.58 -0.68 -3.02

Bond lengths, start to saddle to product (Å; atoms in order): C2–N4 1.54, 1.91, 2.13; C5–Br6 1.97, 2.53, 2.89; C2–Br6 3.01, 2.81, 1.95


CC1(S)NNCOC1=S → C[C@]12NNCO[C@@]1(S)S2

17
reactant, positions in Å
C -1.31 -0.94 1.27
C -0.43 -0.53 0.10
S -0.64 -1.68 -1.32
N 0.96 -0.75 0.50
N 1.91 -0.05 -0.27
C 1.61 1.33 -0.37
O 0.26 1.63 -0.82
C -0.75 0.87 -0.42
S -2.28 1.42 -0.58
H -1.02 -1.93 1.60
H -1.18 -0.23 2.10
H -2.35 -0.93 0.98
H -1.78 -1.14 -1.77
H 1.10 -0.53 1.47
H 1.98 -0.50 -1.17
H 1.72 1.80 0.61
H 2.26 1.81 -1.09

17
transition state, 29.5 kcal/mol above the reactant
C -1.24 -1.01 1.28
C -0.37 -0.62 0.10
S -0.74 -1.55 -1.43
N 1.02 -0.79 0.49
N 1.93 -0.05 -0.30
C 1.63 1.32 -0.33
O 0.22 1.63 -0.71
C -0.68 0.72 -0.50
S -2.28 1.09 -0.98
H -0.98 -2.03 1.54
H -1.06 -0.35 2.13
H -2.29 -0.97 1.01
H -2.20 -0.36 -1.31
H 1.16 -0.52 1.46
H 1.95 -0.47 -1.22
H 1.75 1.76 0.66
H 2.22 1.84 -1.07

17
product, +8.1 kcal/mol relative to the reactant
C -1.15 -1.14 1.24
C -0.22 -0.69 0.15
S -0.55 -1.31 -1.56
N 1.15 -0.76 0.57
N 2.05 0.08 -0.13
C 1.47 1.35 -0.42
O 0.30 1.30 -1.25
C -0.63 0.37 -0.83
S -2.21 1.23 -0.77
H -0.83 -2.13 1.58
H -1.10 -0.45 2.08
H -2.17 -1.20 0.90
H -2.97 0.14 -0.87
H 1.22 -0.54 1.55
H 2.31 -0.40 -0.98
H 1.22 1.83 0.53
H 2.18 1.96 -0.97

Bond lengths, start to saddle to product (Å; atoms in order): S3–H13 1.34, 1.89, 2.90; S3–C8 2.71, 2.46, 1.83; S9–H13 2.87, 1.49, 1.34


O=C/C=C1/OC(Cl)S1 → O=C=CC=O.S=CCl (retro-[2+2] cycloaddition)

11
reactant, positions in Å
O 1.36 1.58 1.34
C 1.71 0.41 1.39
C 1.04 -0.64 0.64
C -0.01 -0.24 -0.09
O -0.83 -0.97 -0.89
C -1.65 0.12 -1.32
Cl -3.33 -0.12 -0.89
S -0.71 1.33 -0.32
H 2.56 0.11 2.01
H 1.35 -1.67 0.68
H -1.59 0.24 -2.40

11
transition state, 35.4 kcal/mol above the reactant
O 1.13 1.63 1.08
C 1.74 0.55 1.08
C 1.19 -0.66 0.58
C -0.08 -0.60 0.08
O -0.86 -1.45 -0.43
C -1.86 0.26 -1.13
Cl -3.49 0.65 -1.31
S -0.93 1.01 0.10
H 2.75 0.52 1.48
H 1.73 -1.59 0.62
H -1.42 -0.15 -2.02

11
product, +8.8 kcal/mol relative to the reactant
O 1.55 1.32 0.01
C 2.00 0.42 0.69
C 1.57 -0.97 0.61
C 0.61 -1.30 -0.24
O -0.22 -1.58 -0.99
C -2.55 0.73 -0.64
Cl -3.65 1.71 -1.54
S -1.70 1.23 0.62
H 2.78 0.61 1.44
H 1.99 -1.75 1.23
H -2.50 -0.27 -1.05

Changing bonds at start, saddle and product (Å; atoms numbered as listed): C4–S8 1.74, 1.82, 3.53; O5–C6 1.43, 2.10, 3.31